Computed reactant, transition state and product (gas phase, electronic energies; ±0.6 kcal/mol)

C=NC1(OC)CN1C → C=NC/C(=N\C)OC

Start (Å)
C 1.1 1.3 -1.5
N 0.2 0.6 -1.2
C -0.1 0.4 0.2
O -1.3 1.0 0.5
C -2.5 0.3 0.0
C 0.9 0.3 1.3
N 0.1 -0.9 0.8
C 0.9 -1.8 0.1
H 1.7 1.9 -0.8
H 1.3 1.5 -2.6
H -2.5 0.3 -1.1
H -2.5 -0.7 0.4
H -3.3 0.8 0.4
H 0.7 0.7 2.3
H 1.9 0.4 1.0
H 1.3 -2.5 0.8
H 0.2 -2.4 -0.6
H 1.7 -1.4 -0.6

Saddle point (Å), 23.3 kcal/mol above the start
C 1.2 0.2 -1.4
N 0.0 0.6 -1.0
C -0.3 0.7 0.2
O -1.5 1.1 0.6
C -2.5 1.0 -0.4
C 0.5 0.3 1.4
N 0.1 -1.1 1.1
C 1.1 -1.8 0.4
H 2.1 0.4 -0.8
H 1.4 0.0 -2.4
H -2.3 1.6 -1.3
H -2.6 -0.0 -0.8
H -3.4 1.3 0.0
H 0.1 0.7 2.3
H 1.6 0.5 1.3
H 2.1 -1.6 0.7
H 0.8 -2.8 0.2
H 1.2 -1.2 -0.7

Product (Å), -23.3 kcal/mol from the start
C 1.1 -0.1 -1.6
N -0.2 0.4 -1.2
C -0.5 0.5 0.1
O -1.6 1.0 0.5
C -2.5 1.5 -0.5
C 0.4 0.0 1.2
N 0.3 -1.4 1.3
C 1.5 -2.0 1.3
H 1.9 -0.0 -0.9
H 1.4 0.3 -2.6
H -2.0 2.2 -1.1
H -2.8 0.6 -1.2
H -3.4 1.9 0.0
H -0.1 0.4 2.1
H 1.4 0.4 1.1
H 2.4 -1.5 1.2
H 1.5 -3.1 1.3
H 0.9 -1.2 -1.8

Bond lengths, start to saddle to product (Å; atoms in order): C3-N7 1.44, 1.99, 2.42; C8-H18 1.09, 1.23, 3.20; C1-H18 2.96, 1.56, 1.09


C#CC12[CH-][S+]1O2 → C#CC(=O)C=S

Start (Å)
C -0.8 1.0 -1.9
C -0.5 0.4 -0.9
C -0.1 -0.2 0.3
C 1.1 -0.5 1.0
S 0.2 -1.3 2.2
O -1.0 -0.8 1.2
H -1.1 1.5 -2.8
H 2.1 -0.4 0.8

Saddle point (Å), 25.2 kcal/mol above the start
C -0.7 0.9 -2.0
C -0.5 0.4 -0.9
C -0.2 -0.2 0.4
C 1.0 -0.5 1.0
S 0.4 -1.5 2.3
O -1.2 -0.5 1.2
H -0.9 1.3 -2.9
H 2.0 -0.2 0.8

Product (Å), -19.2 kcal/mol from the start
C -0.3 0.9 -1.9
C -0.5 0.4 -0.8
C -0.6 -0.2 0.5
C 0.7 -0.6 1.1
S 0.8 -1.7 2.4
O -1.6 -0.3 1.1
H -0.2 1.3 -2.9
H 1.6 -0.3 0.6

Changing bonds at start, saddle and product (Å; atoms numbered as listed): C3-S5 2.21, 2.36, 2.74; S5-O6 1.70, 2.15, 3.08


O[C@H]1[C@H]2OO[C@]21F → O=CC(O)C(=O)F

Start (Å)
O 1.7 -0.1 -0.7
C 0.3 0.1 -0.8
C -0.7 -0.7 0.0
O -0.2 -1.0 1.3
O 0.0 0.4 1.6
C -0.5 0.7 0.3
F -1.2 1.9 0.3
H 1.9 -0.3 0.2
H -0.0 0.3 -1.8
H -1.5 -1.3 -0.4

Saddle point (Å), 15.9 kcal/mol above the start
O 1.6 -0.2 -0.7
C 0.3 0.1 -0.7
C -0.7 -0.8 0.0
O -0.1 -1.1 1.2
O -0.1 0.7 1.7
C -0.5 0.8 0.4
F -1.1 1.9 0.1
H 1.8 -0.6 0.1
H -0.1 0.4 -1.7
H -1.6 -1.3 -0.3

Product (Å), -117.4 kcal/mol from the start
O 1.6 -0.1 -0.1
C 0.3 0.1 -0.4
C -0.6 -1.1 -0.1
O -0.1 -2.1 0.4
O 0.2 1.9 1.3
C -0.3 1.3 0.4
F -1.5 1.6 -0.1
H 1.6 -1.0 0.4
H 0.1 0.4 -1.4
H -1.7 -1.0 -0.3

Bond lengths, start to saddle to product (Å; atoms in order): C3-C6 1.49, 1.62, 2.47; O4-O5 1.50, 1.81, 4.11